Calculated barriers for different R in [R]c1ccc(CCl)[nH]1 ([1,5] hydrogen shift) (gas phase, electronic energies; closed-shell steps only; lowest routes found; machine-learned potential, ±0.6 kcal/mol)

R = formyl: O=Cc1ccc(CCl)[nH]1 → O=CC1C=CC(CCl)=N1

| R | barrier (kcal/mol) | reaction energy (kcal/mol) |
|---|---|---|
| cyclopropyl | 49.3 | 15.3 |
| chloromethyl | 49.7 | 14.2 |
| H | 48.6 | 13.7 |
| bromo | 51.0 | 12.8 |
| chloro | 51.5 | 14.5 |
| formyl | 56.7 | 23.1 |